Loss of methanol: 10 computed examples (electronic energies, gas phase; relative to the pair in contact; products in contact)

barrier, reaction energy in eV
C=C[O-].COOCC=O | C=C[O-].CO.O=CC=O | 0.29 ± 0.02 | -2.70 ± 0.02
COOCc1ccncc1.[F-] | CO.O=Cc1ccncc1.[F-] | 0.35 ± 0.03 | -2.93 ± 0.03
C#CCOOC.[F-] | C#CC=O.CO.[F-] | 0.35 ± 0.02 | -2.96 ± 0.02
COOCOC(C)=O.C[O-] | CC(=O)[O-].CO.COC=O | 0.36 ± 0.02 | -5.04 ± 0.02
COOCCC(C)=O.[CH2-]C#N | CC(=O)CC=O.CO.[CH2-]C#N | 0.72 ± 0.03 | -2.90 ± 0.03
COOC[Si](C)(C)C.[N-]=[N+]=[N-] | CO.C[Si](C)(C)C=O.[N-]=[N+]=[N-] | 1.25 ± 0.03 | -2.41 ± 0.03
C#CCOOC.[Br-] | C#CC=O.CO.[Br-] | 1.34 ± 0.03 | -2.75 ± 0.02
COOCC1CCC1.[Cl-] | CO.O=CC1CCC1.[Cl-] | 1.46 ± 0.09 | -2.87 ± 0.03
COCCOOC.O=P([O-])(O)O | CO.COCC=O.O=P([O-])(O)O | 1.47 ± 0.04 | -2.77 ± 0.04
COOCc1ccco1.[Br-] | CO.O=Cc1ccco1.[Br-] | 1.63 ± 0.09 | -2.66 ± 0.03